Isomers by computed energy, eV (electronic energies, gas phase; best shapes found; ±0.03 eV)

CC1(N)SCOCC1=O  0.00
CC(=N)C1(O)COCS1  0.09
CC1(N)SCOC=C1O  0.20
CC(=N)/C(O)=C\OCS  0.70
C=C(N)/C(O)=C\OCS  1.08

CC(Br)/N=C\C=O  0.00
C=C(Br)/N=C\CO  0.42
C/C(Br)=N\C1CO1  0.57

C/C=N/C(=S)OCCC  0.00
C/C=N/C(=S)C(C)CO  0.09
CC/N=C(/S)C(C)C=O  0.18
C/C=N/[C@]1(S)OC[C@H]1C  0.70

CC(/C=C/[SiH3])NN  0.00
C[C@H]1NN[C@H]1C[SiH3]  0.31
CC(/[C-]=C/[SiH3])[NH2+]N  2.78

C=C(/C=C/F)OC(F)(F)F  0.00
C=C/C=C(\F)OC(F)(F)F  0.06
C=C/C(=C\F)OC(F)(F)F  0.22
C#CC(CF)OC(F)(F)F  0.83
FCC1C=C1OC(F)(F)F  1.64
FC/C=C\[C]OC(F)(F)F  2.09
FC/C=C/[C]OC(F)(F)F  2.21

CCC(C)C1=NCOCC1  0.00
C=C/C(=N\CO)C(C)CC  0.64
C=N/C(=C\CO)C(C)CC  0.85

CC(C)CSCC(N)=O  0.00
CC1(C)CSCC1(N)O  0.26
CC(C)CSCC(=N)O  0.56
CC(C)CS/C=C(\N)O  0.84
CC(C)[C@H]1SC[C@@]1(N)O  0.91

O=S=NC1=C[C@H]([SiH3])[C@H]1F  0.00
F/C=C(/C=C/[SiH3])N1OS1  2.74
F[C@H]1C(N2OS2)=C[C@@H]1[SiH3]  3.05

C#CCB(O)O  0.00
OB(O)C1=CC1  0.81
C=CC1OB1O  1.03
OB(O)C1C=C1  1.10

Cc1ccc(C2=CC2)cc1  0.00
Cc1ccc(C2C=C2)cc1  0.18
CC12C=CC=C(C=C1)C=C2  1.78